Calculated reactions (gas phase, no zero-point energy; from a machine-learned potential)

CO[C:1]1=C(C)[C:2]1(Br)[Cl:3] → CO[C:1]1([Cl:3])C(C)=[C:2]1Br ([1,3] shift of a group): broken C2-Cl3; formed C1-Cl3; Ea = 96 ± 2 kJ/mol

CO[C:1]1=C(C)[C:2]1(Cl)Br → CO[C:1]/C(C)=[C:2](/Cl)Br (ring opening): broken C1-C2; Ea = 201 ± 2 kJ/mol

O[P:1]1C[NH:3][CH2:2]1 → O[PH:1]C[N:3]=[CH2:2] (rearrangement): broken P1-C2, N3-H4; formed P1-H4; Ea = 194 ± 1 kJ/mol

O[P:1]1CN[CH2:2]1 → O[P-:1]C[NH+]=[CH2:2] (ring opening): broken P1-C2; Ea = 204 ± 8 kJ/mol

C1N[CH2:3][P:2]1[OH:1] → C(N[CH3:3])[P:2]=[O:1] (rearrangement): broken O1-H4, P2-C3; formed C3-H4; Ea = 273 ± 2 kJ/mol

OC[OH+:1][BH3-:2] → OC[O:1][BH2:2].[H:3][H:4] (loss of hydrogen): broken O1-H3, B2-H4; formed H3-H4; Ea = 124 ± 1 kJ/mol

O[CH2:1][OH+:2][BH3-:3] → O[CH3:1].[OH:2][BH2:3] (loss of methanol): broken C1-O2, B3-H4; formed C1-H4; Ea = 233 ± 2 kJ/mol

CCC(C)OC(C=[CH2:1])=[S:2] → CCC(C)OC1=C[CH2:1][S:2]1 (ring closure (ring of 4)): formed C1-S2; Ea = 171 ± 3 kJ/mol

C=CC(=S)[O:1][CH:2](C)[CH2:3]C → C/[CH:2]=[CH:3]/C.C=CC(=S)[OH:1] (fragmentation): broken O1-C2, C3-H4; formed O1-H4; Ea = 271 ± 3 kJ/mol

C=[CH:1]C(OC(C)CC)=[S:2] → C=[C:1]=C(OC(C)CC)[SH:2] ([1,3] hydrogen shift): broken C1-H3; formed S2-H3; Ea = 286 ± 3 kJ/mol

C=C[C:1](OC(C)C[CH3:3])=[S:2] → C=C[C@:1]1([SH:2])O[C@@H](C)C[CH2:3]1 (rearrangement): broken C3-H4; formed C1-C3, S2-H4; Ea = 317 ± 3 kJ/mol

C=[CH:1][C:2](=S)[O:3]C(C)CC → C=[C:1]=[C:2]=S.CCC(C)[OH:3] (fragmentation): broken C1-H4, C2-O3; formed O3-H4; Ea = 361 ± 3 kJ/mol

CC(OC(=S)[CH:2]=[CH2:1])[CH2:3]C → C[C@@H]1OC(=S)[C@H:2]([CH3:1])[C@H:3]1C (rearrangement): broken C3-H4; formed C1-H4, C2-C3; Ea = 400 ± 3 kJ/mol

CC/N=C(/C)[N:1]1C=C[CH2:2]1 → CC/N=C(C)\[N:1]=C\C=[CH2:2] (ring opening): broken N1-C2; Ea = 131 ± 3 kJ/mol

C/C(=N/[CH2:1]C)[N:2]1CC=[CH:3]1 → CC(/N=[CH:1]/C)=[N:2]\CC=[CH2:3] (rearrangement): broken C1-H4, N2-C3; formed C3-H4; Ea = 259 ± 3 kJ/mol

CC/N=[C:1](/[CH3:2])[N:3]1C=[CH:4]C1 → C1=[N:3]C[CH2:4]1.CCN=[C:1]=[CH2:2] (fragmentation): broken C1-N3, C2-H5; formed C4-H5; Ea = 279 ± 3 kJ/mol

F[P:3]([N:2](Br)[F:1])[Br:4] → F[P:3]([F:1])[N:2](Br)[Br:4] (rearrangement): broken F1-N2, P3-Br4; formed F1-P3, N2-Br4; Ea = 90 ± 2 kJ/mol

F[N:1]([Br:2])[P:3](Br)[F:4] → F[N:1]([P:3](Br)[Br:2])[F:4] (rearrangement): broken N1-Br2, P3-F4; formed N1-F4, Br2-P3; Ea = 256 ± 2 kJ/mol

F[N:1]([Br:2])[P:3](F)[Br:4] → F/[N:1]=[P:3]/F.[Br:2][Br:4] (fragmentation): broken N1-Br2, P3-Br4; formed Br2-Br4; Ea = 277 ± 9 kJ/mol

FC1=C(Br)[N:1]2C=[C:2]2[CH2:3][O:4]1 → FC(/C(Br)=[N:1]\C=[C:2]=[CH2:3])=[O:4] (rearrangement): broken N1-C2, C3-O4; Ea = 49 ± 3 kJ/mol

FC1=[C:1](Br)N2C(=[CH:2]2)[CH2:3][O:4]1 → FC([C@:1]1(Br)N2C(=[CH2:3])[C@@H:2]21)=[O:4] ([3,3] sigmatropic shift): broken C3-O4; formed C1-C2; Ea = 95 ± 3 kJ/mol

COC1=[N:1][C:2]1(C)[OH:3] → COC(=[NH:1])[C:2](C)=[O:3] (rearrangement): broken N1-C2, O3-H4; formed N1-H4; Ea = 87 ± 2 kJ/mol

C[O:1][C:2]1=[N:3][C:4]1(C)[OH:5] → C[C:4]([C:2]#[N:3])=[O:5].C[OH:1] (loss of methanol): broken O1-C2, N3-C4, O5-H6; formed O1-H6; Ea = 102 ± 2 kJ/mol

CO[C:1]1=N[C:2]1(C)O → CO[C:1]/N=[C:2](\C)O (ring opening): broken C1-C2; Ea = 112 ± 2 kJ/mol

CO[C:1]1=N[C:2]1(C)O → CO[C:1]/N=[C:2](/C)O (ring opening): broken C1-C2; Ea = 133 ± 2 kJ/mol

COC1=[N:1][C:2]1(O)[CH3:3] → COC(=[NH:1])[C:2](O)=[CH2:3] (rearrangement): broken N1-C2, C3-H4; formed N1-H4; Ea = 171 ± 2 kJ/mol

CO[C:1]1=N[C:2]1(C)[OH:3] → CO[C:1]1([OH:3])N=[C:2]1C ([1,3] shift of a group): broken C2-O3; formed C1-O3; Ea = 247 ± 2 kJ/mol